Lowest calculated barriers found (gas phase, no zero-point energy; relative to separate molecules; products apart, ions in contact; closed-shell steps only; from a machine-learned potential)

{"reactant": "Cc1ccc(O)o1", "reactions_kcal_mol": [{"product": "C/C(O)=C/C=C=O", "barrier": 63, "reaction_energy": 16, "error": 1}, {"product": "CC1=CCC(=O)O1", "barrier": 65, "reaction_energy": -12, "error": 1, "type": "[1,3] hydrogen shift"}, {"product": "CC=C=CC(=O)O", "barrier": 69, "reaction_energy": 10, "error": 1}, {"product": "CC(=O)C=C=CO", "barrier": 74, "reaction_energy": 30, "error": 1}, {"product": "CC(=O)CC=C=O", "barrier": 94, "reaction_energy": 8, "error": 1}]}

---

{"reactant": "[SiH3][C@@H]1C[C@H]1CCl", "reactions_kcal_mol": [{"product": "[SiH3][C@H]1C[C@H](Cl)C1", "barrier": 61, "reaction_energy": -1, "error": 1}, {"product": "[SiH3][C@@H]1CC[C@H]1Cl", "barrier": 63, "reaction_energy": -1, "error": 1}, {"product": "C/C=C(\\[SiH3])CCl", "barrier": 69, "reaction_energy": -6, "error": 1}, {"product": "C=CCC=[SiH2].Cl", "barrier": 70, "reaction_energy": 34, "error": 1, "type": "loss of hydrogen chloride"}, {"product": "C=C1CC1[SiH3].Cl", "barrier": 71, "reaction_energy": 28, "error": 1, "type": "loss of hydrogen chloride"}, {"product": "[SiH3]CC/C=C/Cl", "barrier": 74, "reaction_energy": -3, "error": 2}]}

---

{"reactant": "O=C=C(CC[SiH3])NC=S", "reactions_kcal_mol": [{"product": "O=C=C(CC[SiH3])/N=C/S", "barrier": 37, "reaction_energy": 8, "error": 1, "type": "[1,3] hydrogen shift"}, {"product": "O=C=C1CC[SiH2]SCN1", "barrier": 48, "reaction_energy": -23, "error": 1}, {"product": "O=CC1(NC=S)CC[SiH2]1", "barrier": 57, "reaction_energy": -13, "error": 1}, {"product": "N=CS.O=C=C=CC[SiH3]", "barrier": 64, "reaction_energy": 35, "error": 1}, {"product": "N=CSOC#CCC[SiH3]", "barrier": 67, "reaction_energy": 51, "error": 1, "type": "[3,3] sigmatropic shift"}, {"product": "C=C[SiH3].OC#CNC=S", "barrier": 68, "reaction_energy": 56, "error": 1}]}

---

{"reactant": "NC1=CCC=N1.NCCOOBr", "reactions_kcal_mol": [{"product": "NCCOC1CC=[N+]=C1N.[O-]Br", "barrier": 20, "reaction_energy": -6, "error": 2, "type": "substitution at oxygen"}, {"product": "NC1=CCC(NCCOOBr)N1", "barrier": 38, "reaction_energy": -11, "error": 1, "type": "addition"}, {"product": "NC[C@@H](OOBr)[C@H]1CCC(N)=N1", "barrier": 51, "reaction_energy": -30, "error": 1, "type": "addition"}, {"product": "NC[C@@H](OOBr)[C@@H]1CCN=C1N", "barrier": 55, "reaction_energy": -30, "error": 2, "type": "addition"}]}